Computed reactions and barriers (gas phase, no zero-point energy; relative to separate molecules; products apart, ions in contact; closed-shell steps only)

reactant: OC(F)[CH:3]=[NH:2].SSP[OH:1]
product: O[C@H](F)[C@@H:3]([O:1]PSS)[NH2:2]
bonds: broken O1–H4; formed O1–C3, H4–N2
barrier: 124 ± 3 kJ/mol
reaction energy: -71 ± 3 kJ/mol

---

reactant: CC/N=C/C#C/C(CO)=[N:1]\[SH:2]
product: CC/N=C/C#C/C(CO)=[NH+:1]\[S-:2]
bonds: broken S2–H3; formed N1–H3
barrier: 214 ± 3 kJ/mol
reaction energy: 25 ± 3 kJ/mol

reactant: OC/C(=N/S)[C:3]#C/C=[N:2]/C[CH3:1]
product: OC/C(=N/S)[CH:3]=C=C[N:2]1C[CH2:1]1
bonds: broken C1–H4; formed C1–N2, C3–H4
barrier: 366 ± 3 kJ/mol
reaction energy: 76 ± 3 kJ/mol

reactant: CC/N=C/C#C/[C:1](=N\S)[CH2:2][OH:3]
product: CC/N=C/C#C/[CH:1]=N\S.[CH2:2]=[O:3]
bonds: broken C1–C2, O3–H4; formed C1–H4
barrier: 412 ± 3 kJ/mol
reaction energy: 101 ± 3 kJ/mol

---

reactant: CC=C=[C:1]=C[SH:2].N=C(Cl)[C:3]1=[C:4](Cl)OO1
product: C/C=[C-]/[C:1]1=C[SH+:2][C:3]2(C(=N)Cl)OO[C:4]12Cl
bonds: formed C1–C4, S2–C3
barrier: 101 ± 4 kJ/mol
reaction energy: 11 ± 4 kJ/mol

---

reactant: C/[CH:1]=C(\O)[CH2:2]F.NNCC[CH:4]=[CH2:3]
product: C[CH:1](/C(O)=[CH:2]/F)[CH2:3][CH2:4]CCNN
bonds: broken C2–H5; formed C1–C3, H5–C4
barrier: 146 ± 4 kJ/mol
reaction energy: -92 ± 4 kJ/mol

---

reactant: CCN(C)/C(C(C)C)=[C:1](\[NH2:2])[F:3]
product: CCN(C)C(C(C)C)=[C:1]=[NH:2].[FH:3]
bonds: broken C1–F3, N2–H4; formed F3–H4
barrier: 236 ± 3 kJ/mol
reaction energy: 98 ± 3 kJ/mol

reactant: CC(C)/C([N:3](C)[CH2:2][CH3:1])=[C:4](/N)F
product: CC(C)/C(=[N:3]\C)[CH:4](N)F.[CH2:1]=[CH2:2]
bonds: broken C1–H5, C2–N3; formed C4–H5
barrier: 240 ± 3 kJ/mol
reaction energy: 62 ± 3 kJ/mol

reactant: CC(C)/C(=C(\F)[NH2:3])[N:2](C)[CH2:1]C
product: CC(C)/C(C(F)=[NH:3])=[N:2]\C.C[CH3:1]
bonds: broken C1–N2, N3–H4; formed C1–H4
barrier: 258 ± 9 kJ/mol
reaction energy: 15 ± 3 kJ/mol

reactant: CC[N:1](/C(=C(/F)[NH2:3])C(C)C)[CH3:2]
product: CC/[N:1]=C(\C(F)=[NH:3])C(C)C.[CH4:2]
bonds: broken N1–C2, N3–H4; formed C2–H4
barrier: 318 ± 3 kJ/mol
reaction energy: -4 ± 3 kJ/mol

reactant: CC(C)/[C:2](N(C)C[CH3:1])=[C:3](/N)F
product: CC(C)[C@@H:2]1N(C)C[CH2:1][C@@:3]1(N)F
bonds: broken C1–H4; formed C1–C3, C2–H4
barrier: 405 ± 9 kJ/mol
reaction energy: -73 ± 3 kJ/mol

---

reactant: O[C@H]1[C@H]2CC(=[C:1]1Cl)[CH2:2][CH2:3]C2
product: O[C@H]1[C@H]2CC(=[CH2:2])[C@:1]1(Cl)[CH2:3]C2
bonds: broken C2–C3; formed C1–C3
barrier: 194 ± 9 kJ/mol
reaction energy: -118 ± 3 kJ/mol

reactant: Cl[C:3]1=C2CCC[C@H](C2)[C@@H:2]1[OH:1]
product: Cl/[CH:3]=C1\CCCC([CH:2]=[O:1])C1
bonds: broken O1–H4, C2–C3; formed C3–H4
barrier: 287 ± 3 kJ/mol
reaction energy: -110 ± 3 kJ/mol

reactant: ClC1=C2CCC[C@@H]([C@@H:2]1[OH:1])[CH2:3]2
product: ClC1=[CH:2]C2CCCC1=[CH:3]2.[OH2:1]
bonds: broken O1–C2, C3–H4; formed O1–H4
barrier: 294 ± 3 kJ/mol
reaction energy: 120 ± 3 kJ/mol

reactant: ClC1=C2CCC[C@H:3](C2)[C@@H:2]1[OH:1]
product: ClC(=C1CCC[CH2:3]C1)[CH:2]=[O:1]
bonds: broken O1–H4, C2–C3; formed C3–H4
barrier: 351 ± 3 kJ/mol
reaction energy: -113 ± 3 kJ/mol

reactant: Cl[C:2]1=[C:3]2CCC[C@H](C2)[C@@H]1[OH:1]
product: Cl[C@:2]12[C@H]([C@@H]3CCC[C@H:3]1C3)[O:1]2
bonds: broken O1–H4; formed O1–C2, C3–H4
barrier: 360 ± 3 kJ/mol
reaction energy: -90 ± 3 kJ/mol

---

reactant: CO[C@@:1]1([C@@H:2](N)[Br:3])CC[O:4]1
product: CO[C@@:1]1([Br:3])CC[O:4][C@H:2]1N
bonds: broken C1–O4, C2–Br3; formed C1–Br3, C2–O4
barrier: 146 ± 3 kJ/mol
reaction energy: -51 ± 3 kJ/mol

reactant: CO[C@@:1]1([C@@H](N)Br)[CH2:2][CH2:3][O:4]1
product: CO[C:1](C(N)Br)=[O:4].[CH2:2]=[CH2:3]
bonds: broken C1–C2, C3–O4
barrier: 224 ± 3 kJ/mol
reaction energy: -27 ± 3 kJ/mol

reactant: CO[C@@:1]1([C@@H](N)Br)[CH2:2][CH2:3][O:4]1
product: CO[C:1](C(N)Br)=[CH2:2].[CH2:3]=[O:4]
bonds: broken C1–O4, C2–C3
barrier: 268 ± 3 kJ/mol
reaction energy: 67 ± 3 kJ/mol

reactant: C[O:1][C@:2]1([C@@H](N)Br)OC[CH2:3]1
product: C[OH:1].NC(Br)[C:2]1=[CH:3]CO1
bonds: broken O1–C2, C3–H4; formed O1–H4
barrier: 307 ± 3 kJ/mol
reaction energy: 131 ± 3 kJ/mol

---

reactant: CC#C[C@@](F)(OC)[C@:1](C)([NH2:2])[F:3]
product: CC#CC(F)(OC)[C:1](C)=[NH:2].[FH:3]
bonds: broken C1–F3, N2–H4; formed F3–H4
barrier: 202 ± 3 kJ/mol
reaction energy: 64 ± 3 kJ/mol

reactant: C[C@@](N)(F)[C@@:2](F)(C#[C:1]C)[O:3][CH3:4]
product: CC(N)(F)[C:2](F)=C=[CH:1]C.[O:3]=[CH2:4]
bonds: broken C2–O3, C4–H5; formed C1–H5
barrier: 237 ± 3 kJ/mol
reaction energy: 85 ± 3 kJ/mol

reactant: CO[C@@](F)([C@@](C)(F)[NH2:3])[C:2]#[C:1]C
product: CO[C@@]1(F)[C@@](C)(F)[NH:3][C:1](C)=[CH:2]1
bonds: broken N3–H4; formed C1–N3, C2–H4
barrier: 350 ± 3 kJ/mol
reaction energy: -119 ± 3 kJ/mol

---

reactant: C/[N:3]=[N:4]\S.N#C/C=[CH:2]\N=[CH2:1]
product: C[N:3]([CH2:1]N=[C:2]=CC#N)[NH:4]S
bonds: broken C2–H5; formed C1–N3, H5–N4
barrier: 131 ± 3 kJ/mol
reaction energy: -15 ± 3 kJ/mol

reactant: C/N=[N:1]\[SH:2].C=N/C=C\C#N
product: C/N=[NH+:1]\[S-:2].C=N/C=C\C#N
bonds: broken S2–H3; formed N1–H3
barrier: 145 ± 3 kJ/mol
reaction energy: -4 ± 3 kJ/mol

reactant: C/N=N\[SH:2].C=N/C=[CH:1]\C#N
product: C/N=N\[S-:2].C=[N+]=C[CH2:1]C#N
bonds: broken S2–H3; formed C1–H3
barrier: 163 ± 9 kJ/mol
reaction energy: 115 ± 9 kJ/mol

reactant: C=N/C=C\[C:1]#[N:2].S/[N:4]=N\[CH3:3]
product: C=N/C=C\[C:1](=[NH:2])[N:4](S)N=[CH2:3]
bonds: broken C3–H5; formed C1–N4, N2–H5
barrier: 180 ± 3 kJ/mol
reaction energy: -32 ± 3 kJ/mol

---

reactant: CC/C=C(\F)C(C[SH:3])[CH:1]=[C:2]=O
product: CC/C=C(\F)C1C[S:3][C:2](=O)[CH2:1]1
bonds: broken S3–H4; formed C1–H4, C2–S3
barrier: 169 ± 3 kJ/mol
reaction energy: -136 ± 3 kJ/mol

reactant: CC/[CH:1]=C(\F)[CH:2](C=C=O)[CH2:3][SH:4]
product: CC[CH2:1]/C(F)=[CH:2]/C=C=O.[CH2:3]=[S:4]
bonds: broken C2–C3, S4–H5; formed C1–H5
barrier: 177 ± 3 kJ/mol
reaction energy: 97 ± 3 kJ/mol

reactant: CC/[CH:1]=[C:2](\F)[CH:3](C=[C:4]=O)CS
product: CC[C@H:1]1[C@@H:2](F)[C:3](CS)=C[C:4]1=O
bonds: broken C3–H5; formed C1–C4, C2–H5
barrier: 223 ± 9 kJ/mol
reaction energy: -114 ± 3 kJ/mol

reactant: CC/[CH:1]=[C:2](\F)C(C=C=O)C[SH:3]
product: CC[CH2:1][C@@:2]1(F)[C@H](C=C=O)C[S:3]1
bonds: broken S3–H4; formed C1–H4, C2–S3
barrier: 227 ± 9 kJ/mol
reaction energy: -29 ± 3 kJ/mol

reactant: CC/C=C(\F)[CH:1](C=C=O)[CH2:2][SH:3]
product: CC/C=C(\F)[CH2:1]C=C=O.[CH2:2]=[S:3]
bonds: broken C1–C2, S3–H4; formed C1–H4
barrier: 353 ± 3 kJ/mol
reaction energy: 113 ± 3 kJ/mol

---

reactant: CC(C)/C([OH:1])=[CH:2]\O
product: CC(C)C(=[O:1])[CH2:2]O
bonds: broken O1–H3; formed C2–H3
barrier: 234 ± 1 kJ/mol
reaction energy: -63 ± 1 kJ/mol

reactant: C[CH:1](C)/C(O)=C\[OH:2]
product: C[C:1](C)=C(O)C=[O:2].[H:3][H:4]
bonds: broken C1–H3, O2–H4; formed H3–H4
barrier: 254 ± 1 kJ/mol
reaction energy: 62 ± 1 kJ/mol

reactant: CC(C)/[C:1](O)=C\[OH:2]
product: CC(C)[CH:1](O)C=[O:2]
bonds: broken O2–H3; formed C1–H3
barrier: 270 ± 1 kJ/mol
reaction energy: -48 ± 1 kJ/mol

reactant: C[CH:2](/C(O)=C\[OH:3])[CH3:1]
product: C/[CH:2]=C(\O)C=[O:3].[CH4:1]
bonds: broken C1–C2, O3–H4; formed C1–H4
barrier: 272 ± 1 kJ/mol
reaction energy: -3 ± 1 kJ/mol

reactant: C[CH:1](C)/[C:2](=C\O)[OH:3]
product: C[C:1](C)=[C:2]=CO.[OH2:3]
bonds: broken C1–H4, C2–O3; formed O3–H4
barrier: 352 ± 1 kJ/mol
reaction energy: 97 ± 1 kJ/mol

---

reactant: CC(=N)[S+:3]1[BH2-:1][CH:2]1C
product: CC(=N)[S:3][BH:1][CH2:2]C
bonds: broken B1–H4, C2–S3; formed C2–H4
barrier: 144 ± 2 kJ/mol
reaction energy: -93 ± 2 kJ/mol